Isomers, calculated energies in kJ/mol (electronic energies, gas phase; best shapes found; ±3 kJ/mol)

isomer,energy
CC/C(N)=C(/N)CBr,0
NC(CBr)C1(N)CC1,64
CC/C(N)=C(/[NH3+])[CH-]Br,237

isomer,energy
O=C(O)CC1=NCCO1,0
O=C(O)/C=C1\NCCO1,1
C/C=N\C(=O)CC(=O)O,11
O=C(O)CC(=O)N1CC1,80
O=C(O)C=C=NCCO,117
O=C([O-])CC#[N+]CCO,179

isomer,energy
C/C(Cl)=C1\C=CCOC1,0
C=C=C/C(CO)=C(\C)Cl,102
C=CC1OC/C1=C(/C)Cl,105

isomer,energy
CC(=O)/C=C1\NCCO1,0
CC(=O)CC1=NCCO1,10
C/C=N\C(=O)CC(C)=O,13
C/C(O)=C\C1=NCCO1,38
C=C(O)CC1=NCCO1,60
C[C@]1(O)C[C@]12N=CCO2,142

isomer,energy
C=C[C@]12C[C@H]1C(=O)[C@]2(C)N,0
C/C(N)=C1/OCC=C2CC21,83
CC1(N)C2=CCOC1=CC2,254
CC1([NH3+])C2=C[CH-]OC1=CC2,387

isomer,energy
C/C=N\C(N)=O,0
NC1=NCCO1,28
N=C1NCCO1,38
NC(=O)N1CC1,69
N=C=NCCO,111